Computed reactions, easiest found (gas phase, electronic energies; products apart; machine-learned potential)

From C[C@H]1O[C@@H]2C=N[C@H]1C2

| product | barrier (kcal/mol) | reaction energy (kcal/mol) | kind |
|---|---|---|---|
| C1=CN=CC1.CC=O | 37 ± 1 | 12 ± 1 | retro-[4+2] cycloaddition |
| C[C@H]1OC=CN2C[C@@H]12 | 58 ± 2 | 22 ± 1 | [1,3] shift of a group |